[1,3] hydrogen shift, calculated barrier and reaction energy (gas phase, no zero-point energy; closed-shell steps only; from a machine-learned potential)

barrier, reaction energy in kcal/mol
CC(C(F)=S)N(C)N → C/C(=C(/F)S)N(C)N: 63.4 ± 0.6, +8.9 ± 0.6
COC(=O)CSSCOC(F)(F)F → CO/C(O)=C/SSCOC(F)(F)F: 71.9 ± 0.9, +18.4 ± 0.9
COC(=O)CSSC → CO/C(O)=C\SSC: 74.2 ± 0.6, +25.2 ± 0.6
CN/N=C(\OC)C(C)=O → C=[NH+]N/C(OC)=C(\C)[O-]: 75.4 ± 0.6, +60.5 ± 2.1
C=CCSSCC(C)=O → C=CCSS/C=C(\C)O: 66.3 ± 0.6, +8.8 ± 0.6